Calculated relative energies of isomers, kcal/mol (gas phase, electronic energies; best shapes found)

C[C@@H](C[C@H](C)Cl)C(=N)C(F)=S  0.0
C/C(CC(C)Cl)=C(/N)C(F)=S  0.4 ± 0.8
CC(=C/C(C)Cl)/C(N)=C(\F)S  9.0 ± 0.8
C=C(CC(C)Cl)/C(N)=C(/F)S  9.7 ± 0.8
C[C@H](Cl)C[C@@]1(C)C(=N)[C@@]1(F)S  31.4 ± 0.8
C/C(C[C@H](C)Cl)=C1/N[C@@]1(F)S  32.3 ± 0.8

O=C1CCC(F)O1  0.0
O=C(O)[C@H]1C[C@H]1F  23.6 ± 0.5
OC1=CCC(F)O1  24.2 ± 0.5
O=C=CCC(O)F  29.9 ± 0.5

O=C[C@@H]1OC=C[C@@H]1O  0.0
C#C[C@H](O)[C@@H](O)C=O  23.6 ± 0.3
C#CC(O)/C(O)=C\O  34.0 ± 0.3
OC1=C=COCC1O  37.7 ± 0.3
OC=C=CO/C=C/O  42.6 ± 0.3

NC(O)(C=O)NO  0.0
NC(O)/C(O)=[NH+]\[O-]  3.8 ± 0.5
N[C@]1(O)NO[C@H]1O  8.7 ± 0.5

CP(C)(=O)CC(F)F  0.0
CP(C)(O)=CC(F)F  31.2 ± 0.6
C=P(C)(O)CC(F)F  36.6 ± 0.6
CP1(C)(O)CC1(F)F  65.3 ± 0.6

O=C[C@H](O)[C@@H](O)OC(F)(F)F  0.0
O/C=C(/O)C(O)OC(F)(F)F  10.2 ± 0.8
O[C@@H]1[C@H](OC(F)(F)F)O[C@H]1O  12.4 ± 0.8

CC(P)CCC=O  0.0
C[C@H]1C[C@H](CO)P1  5.5 ± 0.5
CC(P)/C=C/CO  10.7 ± 0.5
CC(P)/C=C\CO  12.3 ± 0.5
C[C@H](P)C[C@@H]1CO1  21.9 ± 0.5

CC/C=C(/NC)C(C)=O  0.0
CCC1OC(C)=C1NC  26.3 ± 0.6
CCCOC(C)=C=NC  31.7 ± 0.6

C=CC1=C(C)CC(C)C1  0.0
C=C1CC(C)C/C1=C/C  5.0 ± 0.4
C=C(C)C(=C\C)/C=C/C  17.4 ± 0.4
C=C=C(C=C)CC(C)C  32.8 ± 0.4

C/N=C1\NCOC1Cl  0.0
C=[NH+]/C(NC)=C(\[O-])Cl  13.9 ± 0.6
CNC1=C(Cl)OCN1  15.5 ± 0.6